Calculated reactions, lowest barriers found (gas phase, electronic energies; relative to separate molecules; from a machine-learned potential, ±1 kcal/mol)

reaction, barrier, reaction energy (kcal/mol)
Br.C[Si](C)(Cl)Cc1ccc(Cl)cc1>>C[Si](C)(Cl)CC1(Br)C=CC(Cl)=CC1  41.3  +15.3
Br.C[Si](C)(Cl)Cc1ccc(Cl)cc1>>C[Si](C)(Cl)CC1=CC=C(Cl)C(Br)C1  41.7  +9.8
Br.C[Si](C)(Cl)Cc1ccc(Cl)cc1>>C[Si](C)(Cl)CC1=CC=C(Cl)CC1Br  42.5  +9.6
Br.C[Si](C)(Cl)Cc1ccc(Cl)cc1>>C[Si](C)(Cl)C[C@@H]1C=CC(Cl)=C[C@H]1Br  44.0  +15.8
Br.C[Si](C)(Cl)Cc1ccc(Cl)cc1>>C[Si](C)(Cl)CC1=CCC(Cl)(Br)C=C1  46.0  +15.7